Isomers by computed energy, kJ/mol (electronic energies, gas phase; best shapes found; machine-learned potential, ±2 kJ/mol)

isomer,energy
C=N/C=C(\Cl)OC,0
CN=C=C(Cl)OC,65
C[NH+]1[C-]=C(Cl)OC1,170